Computed reactions, easiest found (gas phase, electronic energies; products apart; closed-shell steps only; from a machine-learned potential)

C=C(C#CC#N)P(C)N

| product | barrier (kJ/mol) | reaction energy (kJ/mol) |
|---|---|---|
| C=C=C=CC#N.C=PN | 217 ± 3 | 165 ± 3 |
| C=CC#CC#N.CP=N | 356 ± 3 | 146 ± 3 |
| CC1=C=C(C#N)NP1C | 358 ± 3 | 93 ± 3 |

CCOPC(C)C

| product | barrier (kJ/mol) | reaction energy (kJ/mol) |
|---|---|---|
| C=C.CC(C)PO | 281 ± 2 | 67 ± 2 |
| CC(C)P.CC=O | 333 ± 2 | 90 ± 2 |
| C.C/C=P/OCC | 371 ± 9 | 64 ± 2 |
| C.C/C=P\OCC | 374 ± 9 | 59 ± 2 |

C=NC(=C)CCC1=CC1

| product | barrier (kJ/mol) | reaction energy (kJ/mol) |
|---|---|---|
| C1C[C@@]23CC1=NC[C@@H]2C3 | 164 ± 3 | -81 ± 3 |

N=C1CC(NO)CO1

| product | barrier (kJ/mol) | reaction energy (kJ/mol) |
|---|---|---|
| N[C@@]12C[C@@H](CO1)NO2 | 261 ± 2 | 10 ± 2 |
| N=C1CC(CO)NO1 | 271 ± 2 | 6 ± 2 |
| N=C1COC(=N)C1.O | 276 ± 2 | -108 ± 2 |
| N=C1C=CCO1.NO | 277 ± 2 | 74 ± 2 |
| N#CCC(CO)NO | 287 ± 2 | 13 ± 2 |
| N=C=CC(CO)NO | 371 ± 2 | 129 ± 2 |
| NC1=CC(NO)CO1 | 372 ± 2 | 29 ± 2 |
| N=CCC(C=O)NO | 373 ± 2 | 60 ± 2 |
| CC(COC#N)NO | 434 ± 2 | 79 ± 2 |